Ring closure (ring of 6), calculated (electronic energies, gas phase; closed-shell steps only; machine-learned potential)

reaction energy in kcal/mol
C=NOCOC(N)=C=O>>C=[N+]1OCOC(N)=C1[O-]  -3.9 ± 0.7
CC(C=C=O)CCN>>CC1C=C([O-])[NH2+]CC1  +4.4 ± 0.6
C=C(CO)C1=C(N=O)COC1>>OCC1=C2COCC2=NOC1  -16.2 ± 0.8
O=C=C=C=C(O)/C=C\C1OS1>>O=C1C#CC(O)=C[C@@H]1[C@@H]1OS1  +6.6 ± 0.8
C=CC#CC1=C(C)C1>>CC12CC=C=C=C1C2  +37.6 ± 0.3